Calculated reactions, lowest barriers found (gas phase, electronic energies; reactants and products apart; machine-learned potential)

O=C1CC(=S)OCO1
- O=C1C=C(S)OCO1: ΔE = 2.7 ± 0.6 kcal/mol; activation energy 52.8 ± 0.6 kcal/mol  ([1,3] hydrogen shift)
- OC1=CC(=S)OCO1: ΔE = 9.5 ± 0.6 kcal/mol; activation energy 64.7 ± 0.6 kcal/mol  ([1,3] hydrogen shift)
- O=COC(=O)CC=S: ΔE = 5.6 ± 0.6 kcal/mol; activation energy 68.6 ± 0.6 kcal/mol
- O=CCC(=S)OC=O: ΔE = 13.3 ± 0.6 kcal/mol; activation energy 68.8 ± 0.6 kcal/mol

---

CC(=N)C(=N)O.N#CC(=O)CO
- CC(=N)C(=O)NC(=N)C(=O)CO: ΔE = -26.3 ± 0.8 kcal/mol; activation energy 16.3 ± 0.8 kcal/mol  (addition)

---

CN1COC1(F)Br
- C=NC.O=C(F)Br: ΔE = -0.8 ± 0.5 kcal/mol; activation energy 34.2 ± 0.5 kcal/mol  (retro-[2+2] cycloaddition)
- CN(CBr)C(=O)F: ΔE = -38.5 ± 0.5 kcal/mol; activation energy 45.6 ± 0.5 kcal/mol
- C/N=C(/F)Br.C=O: ΔE = 10.5 ± 0.5 kcal/mol; activation energy 55.6 ± 0.5 kcal/mol  (retro-[2+2] cycloaddition)
- C=NCOC(F)Br: ΔE = 0.6 ± 0.5 kcal/mol; activation energy 70.6 ± 2.1 kcal/mol
- C/N=C(\F)Br.C=O: ΔE = 12.6 ± 0.5 kcal/mol; activation energy 71.3 ± 2.1 kcal/mol  (retro-[2+2] cycloaddition)